Calculated reactions, lowest barriers found (gas phase, electronic energies; products apart)

reaction, barrier, reaction energy (kcal/mol)
C#C[C@H]1O[C@@H]1F>>C#CCC(=O)F,51 ± 2,-37 ± 1
C#C[C@H]1O[C@@H]1F>>C#CC(F)C=O,54 ± 1,-12 ± 1
C#C[C@H]1O[C@@H]1F>>FC1C=C=CO1,67 ± 1,23 ± 1
C#C[C@H]1O[C@@H]1F>>C=C=CC(=O)F,80 ± 1,-41 ± 1
CCC(C)SC=C=NC>>C/C=C\C.C/N=C\C=S,50 ± 1,20 ± 1
CCC(C)SC=C=NC>>C/N=C\C=S.C=CCC,52 ± 1,21 ± 1
CCC(C)SC=C=NC>>C=N/[C-]=C\[SH+]C(C)CC,65 ± 1,61 ± 1
CB1NNC1([SiH3])C#CCl>>C[B-]12N[NH+]1C2([SiH3])C#CCl,23 ± 1,23 ± 1
CB1NNC1([SiH3])C#CCl>>C[B-](=N)/[NH+]=C(\[SiH3])C#CCl,35 ± 1,-12 ± 1
CB1NNC1([SiH3])C#CCl>>C=BNNC([SiH3])=C=CCl,56 ± 1,20 ± 1
CB1NNC1([SiH3])C#CCl>>C[BH-]1[NH+]=NC1([SiH3])C#CCl,70 ± 1,22 ± 1